Easiest reactions found, calculated (gas phase, electronic energies; relative to separate molecules)

C#CCCO.C=CC=C
- OCCC1=CCC=CC1: barrier 24.8 ± 0.4 kcal/mol, reaction energy -58.6 ± 0.4 kcal/mol  ([4+2] cycloaddition)
- C=CC(C)C=C=CCO: barrier 37.8 ± 0.4 kcal/mol, reaction energy -21.6 ± 0.4 kcal/mol  (addition)
- C=C=CCC(=C)CCO: barrier 45.2 ± 0.4 kcal/mol, reaction energy -21.3 ± 0.4 kcal/mol  (addition)
- C#CCC(O)C/C=C\C: barrier 52.4 ± 2.0 kcal/mol, reaction energy -25.1 ± 0.4 kcal/mol  (addition)
- C#CCCOC(C)C=C: barrier 54.5 ± 0.4 kcal/mol, reaction energy -13.5 ± 0.4 kcal/mol  (addition)

C#CF.C=CC=C
- FC1=CCC=CC1: barrier 22.6 ± 0.5 kcal/mol, reaction energy -78.9 ± 0.5 kcal/mol  ([4+2] cycloaddition)

C#CC(C)(C)C.C=CC=C
- CC(C)(C)C1=CCC=CC1: barrier 26.0 ± 0.4 kcal/mol, reaction energy -56.2 ± 0.4 kcal/mol  ([4+2] cycloaddition)